[1,6] hydrogen shift, calculated (gas phase, electronic energies; closed-shell steps only; machine-learned potential)

(barrier, reaction energy; kcal/mol)
- N#CC(=S)N=C=N → N#C/N=C(/[S-])C#[NH+]: 39.6 ± 0.5, 28.4 ± 0.5
- C=C(C#N)S/C(C)=C/S → CC(=C\[S-])/[S+]=C(\C)C#N: 42.2 ± 0.7, 18.8 ± 0.6
- CC1=CN=C=NC1N → CC1C=N[C]N=C1N: 56.3 ± 0.8, 11.0 ± 0.6
- C/N=C(N=N)/C(C)=N/CF → C/N=C(\[N-]N)C(C)=[N+]=CF: 63.0 ± 0.8, 30.0 ± 2.1
- C=CC#CNN → CC=C=[C-][NH+]=N: 63.5 ± 0.8, 21.1 ± 0.4
- COC=C=C=CN → C[OH+]C=C=C=C[NH-]: 67.2 ± 0.5, 62.0 ± 0.5
- CC1=C=C(/N=C(/S)C=N)N=C1 → CC1=C=C(/N=C(/S)C#[NH+])[N-]C1: 70.3 ± 2.3, 17.9 ± 2.2
- O=C(F)C(=O)C1=CNSC1 → [O-]/C(C1=CN=[S+]C1)=C(/O)F: 73.2 ± 0.7, 42.1 ± 2.1